Computed reactions and their energies (gas phase, electronic energies; products apart; from a machine-learned potential, ±0.6 kcal/mol)

From C=C/C(F)=N\C#N
  FC1=CCN=C=N1   reaction energy +39 kcal/mol
  C=C=C(F)N=C=N   reaction energy +32 kcal/mol
  N=C1C=CC(F)=N1   reaction energy -5 kcal/mol
  FC1C=CN=C=N1   reaction energy +33 kcal/mol

From CCC1=C(SC)CC1
  C=C(CC)C(=C)SC   reaction energy -5 kcal/mol
  C.C/C=C1\CCC1=S   reaction energy +11 kcal/mol
  CC[C@]12C[C@@H]1[C@H]2SC   reaction energy +21 kcal/mol

From COC(O)C(=C=O)N(C)C
  C=[N+](C)/C(=C/[O-])C(O)OC   reaction energy +9 kcal/mol
  CN(C)C#CO.COC=O   reaction energy +32 kcal/mol
  CN(C)C(=C=O)C=O.CO   reaction energy +10 kcal/mol
  CO[C@H]1OC(=O)[C@@H]1N(C)C   reaction energy -18 kcal/mol
  C/N=C(/C(C)=O)C(O)OC   reaction energy -21 kcal/mol